Calculated reactions, lowest barriers found (electronic energies, gas phase; products apart; closed-shell steps only; machine-learned potential)

# NC(=O)C1C=C1c1cccs1

| product | barrier (kJ/mol) | reaction energy (kJ/mol) | kind |
|---|---|---|---|
| N=C(O)C1C=C1c1cccs1 | 192 ± 3 | 48 ± 3 | [1,3] hydrogen shift |
| C1=C(c2cccs2)C1.N=C=O | 219 ± 3 | 86 ± 3 | loss of isocyanic acid |
| NC(=O)C1C=CSC1=C1C=C1 | 348 ± 3 | 128 ± 3 | [1,5] shift of a group |
| N=C1O[C@@H]2C=CS[C@H]2C2=C[C@H]12 | 418 ± 4 | 210 ± 3 |  |

* * *

# CC(=O)OC1C=C1N(C)C

| product | barrier (kJ/mol) | reaction energy (kJ/mol) | kind |
|---|---|---|---|
| CC(=O)OC1(N(C)C)C=C1 | 92 ± 3 | 27 ± 3 | [3,3] sigmatropic shift |
| CC(=O)O/C=C\[C]N(C)C | 180 ± 3 | 23 ± 3 | ring opening |
| C=C1O[C@@H]2C[C@]2(N(C)C)O1 | 209 ± 3 | 12 ± 3 |  |
| C=C1O[C@@H]2[C@H](O1)[C@H]2N(C)C | 302 ± 3 | 39 ± 3 |  |

* * *

# CC(=O)NC1C=C1S(C)=O

| product | barrier (kJ/mol) | reaction energy (kJ/mol) | kind |
|---|---|---|---|
| CC(=O)N/C=C/C#S(C)=O | 79 ± 3 | 33 ± 3 | ring opening |
| CC(=O)N/C=C\C#S(C)=O | 109 ± 3 | 16 ± 3 | ring opening |
| CC(=N)O.CS(=O)C1=C=C1 | 238 ± 3 | 232 ± 3 |  |

* * *

# C=CC1=CC1[SiH3]

| product | barrier (kJ/mol) | reaction energy (kJ/mol) | kind |
|---|---|---|---|
| CC=C=CC=[SiH2] | 180 ± 2 | -12 ± 2 |  |
| C=C[C@@]12C[C@@H]1[SiH2]2 | 210 ± 2 | -46 ± 2 |  |
| [SiH3]CC=C1C=C1 | 223 ± 2 | 32 ± 2 | [1,5] shift of a group |
| C/C=C1C=C/1[SiH3] | 242 ± 2 | 3 ± 2 | [1,5] hydrogen shift |
| [SiH3][C@@H]1C2=CC[C@@H]21 | 291 ± 2 | 157 ± 2 | ring closure (ring of 4) |

* * *

# OCC1=CC1O

| product | barrier (kJ/mol) | reaction energy (kJ/mol) | kind |
|---|---|---|---|
| C=C(C=O)CO | 153 ± 1 | -176 ± 1 |  |
| OCC1(O)C=C1 | 201 ± 1 | -5 ± 1 | [1,3] shift of a group |
| O.OC=C1C=C1 | 273 ± 1 | 95 ± 1 | loss of water |
| O[C@@H]1C[C@]12CO2 | 317 ± 1 | 6 ± 1 |  |

* * *

# OCCC1C=C1

| product | barrier (kJ/mol) | reaction energy (kJ/mol) | kind |
|---|---|---|---|
| O=CCC1CC1 | 170 ± 1 | -159 ± 1 |  |
| C1C[C@@H]2C[C@@H]2O1 | 188 ± 1 | -144 ± 1 |  |
| O[C@@H]1C[C@H]2C[C@H]21 | 209 ± 1 | -95 ± 1 |  |
| C=CC1C=C1.O | 297 ± 1 | 40 ± 1 | loss of water |
| O[C@H]1[C@H]2CC[C@@H]12 | 331 ± 9 | -91 ± 1 |  |
| C=O.CC1C=C1 | 384 ± 1 | 76 ± 1 | loss of formaldehyde |

* * *

# FC1=CC1C(F)(F)F

| product | barrier (kJ/mol) | reaction energy (kJ/mol) | kind |
|---|---|---|---|
| C#CC(F)C(F)(F)F | 290 ± 9 | -68 ± 2 |  |
| FC(F)=CC=C(F)F | 322 ± 2 | -105 ± 2 |  |
| F.FC1=CC1=C(F)F | 368 ± 2 | 177 ± 2 | loss of hydrogen fluoride |
| FC(F)(F)C1(F)C=C1 | 374 ± 2 | -37 ± 2 | [1,3] shift of a group |

* * *

# Nc1ccc(C2=CC2C2CC2)cc1

| product | barrier (kJ/mol) | reaction energy (kJ/mol) | kind |
|---|---|---|---|
| C=C(C=C1CC1)c1ccc(N)cc1 | 311 ± 4 | -84 ± 4 |  |
| CC/C=C1C=C/1c1ccc(N)cc1 | 314 ± 9 | -20 ± 4 |  |
| N=C1C=CC(C2=CC2C2CC2)=CC1 | 342 ± 4 | 116 ± 4 | [1,3] hydrogen shift |

* * *

# CSC1C=C1Oc1ccccc1

| product | barrier (kJ/mol) | reaction energy (kJ/mol) | kind |
|---|---|---|---|
| C1=CC=1Oc1ccccc1.CS | 203 ± 4 | 166 ± 4 | loss of methanethiol |

* * *

# N#Cc1ccc(C2=CC2S)cc1

| product | barrier (kJ/mol) | reaction energy (kJ/mol) | kind |
|---|---|---|---|
| N#Cc1ccc(/C=C/C=S)cc1 | 171 ± 4 | -144 ± 4 |  |
| C=C(C=S)c1ccc(C#N)cc1 | 176 ± 4 | -128 ± 4 |  |
| N#Cc1ccc(/C=C\C=S)cc1 | 244 ± 4 | -130 ± 4 |  |

* * *

# OC1=CC1C1CC1

| product | barrier (kJ/mol) | reaction energy (kJ/mol) | kind |
|---|---|---|---|
| O[C]/C=C\C1CC1 | 120 ± 1 | 16 ± 1 | ring opening |
| O=C=CCC1CC1 | 243 ± 1 | -170 ± 1 |  |
| O=C1CC1C1CC1 | 250 ± 1 | -88 ± 1 |  |
| C=CCC1(O)C=C1 | 298 ± 2 | -35 ± 1 |  |

* * *

# SC1=CC1c1ccco1

| product | barrier (kJ/mol) | reaction energy (kJ/mol) | kind |
|---|---|---|---|
| S=C=C/C=C1/CC=CO1 | 113 ± 3 | -66 ± 3 |  |
| C1=COC=C1.S=C1C=C1 | 206 ± 3 | 80 ± 3 |  |
| S=C=CCc1ccco1 | 208 ± 3 | -113 ± 3 |  |